Calculated relative energies of isomers, kcal/mol (electronic energies, gas phase; best shapes found)

CC(C)C(=O)C(=O)NN  0.0
CC(C)=C(O)C(=O)NN  7.2 ± 0.6
CC(C)C(=O)C(O)N=N  22.6 ± 0.6
CC(C)/C(O)=C(\[O-])N=[NH2+]  29.6 ± 0.6

CS/C(=C\N)C(N)(O)C=O  0.0
CSC(N)(CN)C(=O)C=O  3.5 ± 0.7
CS[C@]1(CN)N[C@]1(O)C=O  17.1 ± 0.7
CS/C(CN)=[NH+]\C(O)=C/[O-]  27.1 ± 0.7

C=C1CC=C(CCC)C1  0.0
C=C=CC(C=C)CCC  32.5 ± 0.4
C#C[C@H]1[C@@H](C)[C@H]1CCC  35.9 ± 0.4

C/N=C(/NCO)C(=O)OC  0.0
C=N/C(NCO)=C(\O)OC  31.4 ± 0.7
C/N=C1/N(CO)C1(O)OC  52.7 ± 0.7
COC1(O)/C(=N/CO)N1C  53.6 ± 0.7